Computed reactions, easiest found (gas phase, no zero-point energy; relative to separate molecules; products apart, ions in contact; closed-shell steps only; from a machine-learned potential)

Start: C=P.O=C(O)Cc1ccccc1
  CPOC(=O)Cc1ccccc1   Ea = 12.7 ± 0.8 kcal/mol, ΔE = -33.4 ± 0.8 kcal/mol
  O=C(O)CC1=C[C@H]2C=C[C@@H]1PC2   Ea = 18.5 ± 0.9 kcal/mol, ΔE = -8.3 ± 0.8 kcal/mol
  O=C(O)C[C@@]12C=C[C@@H](C=C1)CP2   Ea = 18.8 ± 0.9 kcal/mol, ΔE = -6.2 ± 0.8 kcal/mol
  O=C(O)C[C@@]12C=C[C@@H](C=C1)PC2   Ea = 19.2 ± 0.9 kcal/mol, ΔE = -6.8 ± 0.8 kcal/mol
  O/C(=C\c1ccccc1)OCP   Ea = 42.1 ± 0.8 kcal/mol, ΔE = 9.0 ± 0.8 kcal/mol
  C=PC1CC=CC=C1CC(=O)O   Ea = 52.6 ± 2.2 kcal/mol, ΔE = 5.2 ± 0.8 kcal/mol

* * *

Start: C#CCCC(=O)O.P
  C=C(P)CCC(=O)O   Ea = 49.5 ± 0.6 kcal/mol, ΔE = -36.8 ± 0.6 kcal/mol
  C#CCCC(O)OP   Ea = 69.7 ± 0.6 kcal/mol, ΔE = -0.1 ± 0.6 kcal/mol
  C#CCCC=O.OP   Ea = 76.6 ± 0.6 kcal/mol, ΔE = 11.8 ± 0.6 kcal/mol

* * *

Start: CP(C)CC(=O)O.P
  CP(C)CC(O)(O)P   Ea = 56.3 ± 0.6 kcal/mol, ΔE = 3.7 ± 0.6 kcal/mol
  CP(C)CC(=O)P.O   Ea = 64.2 ± 0.6 kcal/mol, ΔE = 10.0 ± 0.6 kcal/mol
  CP(C)CC(O)OP   Ea = 70.6 ± 0.6 kcal/mol, ΔE = -0.3 ± 0.6 kcal/mol
  CP(C)CC=O.OP   Ea = 74.1 ± 0.6 kcal/mol, ΔE = 11.4 ± 0.6 kcal/mol

* * *

Start: O=C(O)CS.P
  O.O=C(P)CS   Ea = 64.1 ± 0.4 kcal/mol, ΔE = 8.9 ± 0.4 kcal/mol
  OC(CS)OP   Ea = 65.6 ± 0.4 kcal/mol, ΔE = -3.3 ± 0.4 kcal/mol
  O=CCS.OP   Ea = 72.2 ± 0.5 kcal/mol, ΔE = 10.0 ± 0.4 kcal/mol
  O=C(CS)OP.[H][H]   Ea = 74.1 ± 0.4 kcal/mol, ΔE = 9.5 ± 0.4 kcal/mol
  O=C(O)CSP.[H][H]   Ea = 74.4 ± 0.5 kcal/mol, ΔE = 1.6 ± 0.4 kcal/mol

* * *

Start: CS(=O)(=O)CC(=O)O.P
  CS(=O)(=O)CC(O)OP   Ea = 72.7 ± 0.6 kcal/mol, ΔE = -3.5 ± 0.6 kcal/mol

* * *

Start: C[Si](C)(C)CC(=O)O.P
  C[Si](C)(C)CC(O)OP   Ea = 68.5 ± 0.6 kcal/mol, ΔE = 2.5 ± 0.6 kcal/mol
  C[Si](C)(C)CC=O.OP   Ea = 75.4 ± 0.7 kcal/mol, ΔE = 12.2 ± 0.6 kcal/mol

* * *

Start: O=C(O)CCF.P
  OC(O)(P)CCF   Ea = 56.6 ± 0.5 kcal/mol, ΔE = 6.1 ± 0.5 kcal/mol
  O.O=C(P)CCF   Ea = 65.9 ± 0.5 kcal/mol, ΔE = 11.4 ± 0.5 kcal/mol
  OC(CCF)OP   Ea = 67.5 ± 0.5 kcal/mol, ΔE = 0.9 ± 0.5 kcal/mol
  O=C(CCF)OP.[H][H]   Ea = 74.8 ± 0.5 kcal/mol, ΔE = 9.9 ± 0.5 kcal/mol

* * *

Start: CC(=O)O.P
  CC(O)(O)P   Ea = 55.8 ± 0.4 kcal/mol, ΔE = 5.6 ± 0.4 kcal/mol
  CC(=O)P.O   Ea = 65.3 ± 0.3 kcal/mol, ΔE = 11.4 ± 0.3 kcal/mol
  CC(O)OP   Ea = 71.7 ± 0.4 kcal/mol, ΔE = -1.1 ± 0.3 kcal/mol
  CC=O.OP   Ea = 74.9 ± 0.4 kcal/mol, ΔE = 12.1 ± 0.3 kcal/mol

* * *

Start: C#CCC(=O)O.c1ccncc1
  O=C(O)CC1=C[C@H]2C=C[C@@H]1N=C2   Ea = 32.7 ± 0.9 kcal/mol, ΔE = -15.9 ± 0.8 kcal/mol
  O=C(O)C=C=CC1C=NC=CC1   Ea = 48.4 ± 0.8 kcal/mol, ΔE = 5.1 ± 0.8 kcal/mol
  C#CCC(=O)OC1CC=CC=N1   Ea = 66.0 ± 0.8 kcal/mol, ΔE = 14.8 ± 0.8 kcal/mol

* * *

Start: CCCC(=O)O.c1ccncc1
  CC/C=C(\[O-])O.c1cc[nH+]cc1   Ea = 46.5 ± 0.9 kcal/mol, ΔE = 43.4 ± 0.8 kcal/mol
  CCCC(=O)OC1CC=CC=N1   Ea = 53.2 ± 0.8 kcal/mol, ΔE = 15.3 ± 0.8 kcal/mol
  CCCC1(O)OC2C=CN1C=C2   Ea = 66.2 ± 0.9 kcal/mol, ΔE = 50.4 ± 0.9 kcal/mol

* * *

Start: O=C(O)CO.c1cc[nH]c1
  O=C(CO)OC1C=CCN1   Ea = 31.8 ± 0.7 kcal/mol, ΔE = 8.5 ± 0.7 kcal/mol
  C1=CCN=C1.O=C(O)CO   Ea = 46.0 ± 0.7 kcal/mol, ΔE = 14.8 ± 0.7 kcal/mol
  OCC(O)(O)C1C=CN=C1   Ea = 50.6 ± 0.7 kcal/mol, ΔE = 16.5 ± 0.7 kcal/mol
  OCC(O)(O)n1cccc1   Ea = 51.1 ± 0.7 kcal/mol, ΔE = 2.8 ± 0.7 kcal/mol
  O/C=C(\O)OC1C=CNC1   Ea = 54.6 ± 0.7 kcal/mol, ΔE = 37.0 ± 0.7 kcal/mol
  O=C(O)COC1C=CNC1   Ea = 57.6 ± 0.7 kcal/mol, ΔE = 12.9 ± 0.7 kcal/mol
  O=C(O)COC1CC=CN1   Ea = 57.7 ± 0.7 kcal/mol, ΔE = 6.2 ± 0.7 kcal/mol
  OCC(O)(O)c1cc[nH]c1   Ea = 68.1 ± 0.7 kcal/mol, ΔE = -3.3 ± 0.7 kcal/mol

* * *

Start: CSCC(=O)O.c1cc[nH]c1
  CSCC(=O)OC1C=CCN1   Ea = 27.9 ± 0.8 kcal/mol, ΔE = 8.7 ± 0.8 kcal/mol
  CSCC(=O)OC1C=CNC1   Ea = 35.8 ± 0.8 kcal/mol, ΔE = 8.9 ± 0.8 kcal/mol